Computed reactions, easiest found (electronic energies, gas phase; products apart; closed-shell steps only)

From CO[C]C1=NS1

| product | reaction energy (kcal/mol) | barrier (kcal/mol) |
|---|---|---|
| COC(=S)C#N | -88.0 ± 0.4 | 13.2 ± 2.0 |
| COC1=NC1=S | -54.3 ± 0.4 | 24.1 ± 2.0 |

From C=C(C)C(=C)N(S)CO

| product | reaction energy (kcal/mol) | barrier (kcal/mol) |
|---|---|---|
| C=C(C)/C(C)=N\S.C=O | 12.2 ± 0.6 | 39.1 ± 0.6 |
| C=C(C)/C(C)=N/S.C=O | 8.2 ± 0.6 | 42.9 ± 0.6 |
| CC1=C(N(S)CO)CC1 | 5.0 ± 0.6 | 43.4 ± 0.6 |
| C=C(C)C(=C)NS.C=O | 16.8 ± 0.6 | 52.0 ± 0.6 |
| C=C1C(C)CSN1CO | -14.8 ± 0.6 | 56.2 ± 2.1 |
| C=C1N(S)COC1(C)C | -11.2 ± 0.7 | 56.8 ± 0.7 |
| C=C=C(C)C.O/C=N\S | 20.5 ± 0.6 | 75.7 ± 0.7 |

From CCC(=N)CC#CC1=NOC1

| product | reaction energy (kcal/mol) | barrier (kcal/mol) |
|---|---|---|
| C=O.CCC(=N)CC#CC#N | -32.5 ± 0.8 | 41.1 ± 2.1 |
| CCC(=N)C=C=C=C1CON1 | 18.1 ± 0.8 | 68.7 ± 0.8 |
| C=C=C=C1CON1C(=N)CC | 16.0 ± 0.8 | 82.3 ± 0.8 |